Calculated reactions, lowest barriers found (gas phase, electronic energies; reactants and products apart; closed-shell steps only; machine-learned potential)

Reactions of NCC1CC1.SCCS
→ NCCCCSCCS: ΔE -28 ± 1 kcal/mol, Ea = 69 ± 2 kcal/mol
→ C[C@@H](CN)C[C@H](S)CS: ΔE -31 ± 1 kcal/mol, Ea = 78 ± 2 kcal/mol
Reactions of CO[C@@H](N)[C@H]1CC(C)(C)N1
→ CC1(C)CC(C=N)N1.CO: ΔE +17 ± 1 kcal/mol, Ea = 60 ± 1 kcal/mol
→ C=C(C)C.COC(N)C=N: ΔE +16 ± 1 kcal/mol, Ea = 62 ± 2 kcal/mol
→ CO/C=C\NC(C)(C)CN: ΔE +3 ± 1 kcal/mol, Ea = 99 ± 2 kcal/mol
Reactions of CC[C@@]1(Cl)C[C@@H](C)N(S)CO1
→ CCC1=CC(C)N(S)CO1.Cl: ΔE +21 ± 1 kcal/mol, Ea = 38 ± 1 kcal/mol
→ C=CCC(Cl)(CC)OCNS: ΔE +22 ± 1 kcal/mol, Ea = 79 ± 1 kcal/mol
→ C/C=C(/Cl)CC(C)N(S)CO: ΔE +19 ± 1 kcal/mol, Ea = 81 ± 1 kcal/mol